Isomers, calculated energies in kcal/mol (electronic energies, gas phase; best shapes found)

CC(=O)C(C)F  0.0
CC(=O)CCF  1.9 ± 0.4
C=C(O)C(C)F  11.2 ± 0.4
C/C(O)=C(/C)F  12.4 ± 0.4
C[C@@]1(O)C[C@H]1F  25.7 ± 0.4

NN1CCOC(=O)N1  0.0
C=CN(N)NC(=O)O  1.6 ± 0.6
N=NCCOC(=N)O  2.3 ± 0.6
NN1CCOC(O)=N1  7.6 ± 0.6
NN(CCO)N=C=O  16.1 ± 0.6
N[N+]1(/N=C(\[O-])O)CC1  27.2 ± 0.6

C=C(C)C=S  0.0
C/C=C\C=S  1.9 ± 0.3
CC1=CC1S  34.5 ± 0.3
CC1(S)C=C1  38.1 ± 0.4

O=C(F)C1=CCO1  0.0
C=COC(F)=C=O  29.2 ± 0.5
FC1=C2OCC2O1  73.4 ± 0.5

CC(C#N)C1=C(C=O)C1=O  0.0
CC(C#N)C(=C=O)C#CO  4.1 ± 0.7
CC(C#N)C1=C(O)C1=C=O  29.8 ± 0.7
CC(C#N)C1=C=C(O)C1=O  31.4 ± 0.7
CC=C=NC(O)=C=C=C=O  33.2 ± 0.7
CC(C#[NH+])C(=C=O)C#C[O-]  42.0 ± 2.1

CC1(Cl)CSSCO1  0.0
CC1(CCl)OCSS1  5.7 ± 0.6
C/C(Cl)=C\SSCO  13.3 ± 0.6
CC(Cl)(CS)OC=S  14.9 ± 0.6
C=C(Cl)CSSCO  15.6 ± 0.6

C=C1C(=C)C(O)=C1N  0.0
C#C/C(O)=C(/N)C=C  5.3 ± 0.6
C=C=C(N)C(O)=C=C  25.3 ± 0.6
C#CC1(O)C(C)=C1N  37.0 ± 0.6

C/C(Cl)=C\C=C\P  0.0
C[C@@]1(Cl)C[C@H]2P[C@H]21  5.2 ± 0.5
C=CC(C)(Cl)C=P  5.7 ± 0.5
C[C@@]1(Cl)C=C[C@H]1P  10.8 ± 0.5

CC(C)(C)CC(F)ON=O  0.0
CC(C)(C)CC(F)[N+](=O)[O-]  5.1 ± 0.7
CC(C)(C)C/C(F)=[N+](/[O-])O  20.7 ± 0.7

CCC(F)c1ccco1  0.0
CC/C(F)=C/C=C\C=O  13.0 ± 0.7
F[C@@H]1CC[C@@]12C=CCO2  24.7 ± 0.6
CCC(F)C=C=CC=O  29.1 ± 0.7
C[C@@H]1[C@H](F)[C@@]12C=CCO2  35.9 ± 0.6
F[C@@H]1CC[C@H]2[CH-]C=C1[OH+]2  79.6 ± 0.6